Computed reactions, easiest found (electronic energies, gas phase; reactants and products apart)

reactant: CC1(C)COC(O)(Br)C1
product: Br.CC1(C)COC(=O)C1
barrier: 0.59 ± 0.03 eV
reaction energy: -0.09 ± 0.03 eV

reactant: CC1(C)COC(O)(Br)C1
product: Br.CC1(C)C=C(O)OC1
barrier: 0.94 ± 0.03 eV
reaction energy: 1.00 ± 0.03 eV

reactant: CC1(C)COC(O)(Br)C1
product: CC(C)(CO)CC(=O)Br
barrier: 1.87 ± 0.03 eV
reaction energy: 0.03 ± 0.03 eV

reactant: CC1(C)COC(O)(Br)C1
product: CC(C)(CBr)CC(=O)O
barrier: 2.07 ± 0.03 eV
reaction energy: -0.69 ± 0.03 eV

reactant: CC1(C)COC(O)(Br)C1
product: CC1(C)C=C(Br)OC1.O
barrier: 3.18 ± 0.03 eV
reaction energy: 1.07 ± 0.03 eV

reactant: CC1(C)COC(O)(Br)C1
product: CC(C)(C)COC(=O)Br
barrier: 3.66 ± 0.03 eV
reaction energy: -0.16 ± 0.03 eV


reactant: C#C/C=C/CC.CC1=C2SNC2=CO1
product: C#C[C@@H](/C=C/C)[C@@]12COC(C)=C1SN2
barrier: 1.82 ± 0.04 eV
reaction energy: -0.66 ± 0.04 eV


reactant: C=C(S)O/C(C)=C/C=C\C
product: C/C=C\CC(C)=O.C=C=S
barrier: 1.60 ± 0.03 eV
reaction energy: 0.39 ± 0.03 eV

reactant: C=C(S)O/C(C)=C/C=C\C
product: C/C=C\C=C(/C)O.C=C=S
barrier: 1.85 ± 0.03 eV
reaction energy: 0.65 ± 0.03 eV

reactant: C=C(S)O/C(C)=C/C=C\C
product: C=C/C=C\C(C)OC(=C)S
barrier: 1.95 ± 0.03 eV
reaction energy: 0.20 ± 0.03 eV


reactant: C[C@@H]1N=C[C@H]1ON
product: C/C=N/C=C/ON
barrier: 1.15 ± 0.02 eV
reaction energy: -0.42 ± 0.02 eV

reactant: C[C@@H]1N=C[C@H]1ON
product: C/C=N\C=C/ON
barrier: 2.09 ± 0.02 eV
reaction energy: -0.24 ± 0.02 eV